Isomers by computed energy, kcal/mol (gas phase, electronic energies; best shapes found)

C=CC(C)C(S)=C=O < C/C=C/COC#CS < C/C=C/C[O+]=C=C[S-]
0.0, 39.1 ± 0.6, 55.8 ± 0.6

CC(C=C=S)SS < CC=C=C(S)SS < CC(C#CS)SS < CC1/C(=C\S)S1=S < CC(C=C=[SH+])S[S-]
0.0, 12.7 ± 0.5, 13.6 ± 0.5, 22.1 ± 0.5, 40.6 ± 2.1

C=C(N)/C(C#N)=C\C < C=C1NC(=N)/C1=C/C < C=CC1=C(C)NC1=N < C=C([NH-])/C(C#[NH+])=C\C
0.0, 17.4 ± 0.6, 22.6 ± 0.6, 73.9 ± 2.1

CC1(N[SiH2]F)NNPC1(C)C < C/C(=N/[SiH2]F)NNPC(C)C < CC(C)C(C)(NN=P)N[SiH2]F < CC1(N[SiH2]F)[NH2+]N[P-]C1(C)C
0.0, 4.6 ± 0.8, 15.4 ± 0.8, 42.0 ± 0.8

C[C@H](O)[C@@H](N)Br < CC(O)NCBr < CC(O)CNBr
0.0, 6.3 ± 0.4, 27.7 ± 0.4

OC/C=N/C1CO1 < O=CCC/C=N/O < C=CN(O)CC=O < C=CN(O)C1CO1
0.0, 0.8 ± 0.5, 19.3 ± 0.5, 37.7 ± 0.5

C=C=NC(C)CC#CN < C#CNC(C)CC=C=N < C#CNC(C)CC#CN
0.0, 3.9 ± 0.6, 14.4 ± 0.6

C[C@H]1CC(C)(C)C[C@@]1(C)O < CC(=O)C(C)CC(C)(C)C < CCCC(C)(C)CC(C)=O < C=CC(C)(O)CC(C)(C)C
0.0, 3.8 ± 0.4, 5.4 ± 0.4, 21.5 ± 0.4